Computed reactant, transition state and product (electronic energies, gas phase; from a machine-learned potential, ±0.6 kcal/mol)

N#C[C@H](O)[C@@H](O)CN → N=C=CO.NCC=O

16
reactant, positions in Å
C 0.878 0.162 0.642
O 0.427 1.495 0.757
C -0.264 -0.712 0.112
O -1.296 -0.881 1.055
C -0.902 -0.081 -1.115
C 1.321 -0.373 1.943
N 1.636 -0.818 2.964
N 0.121 0.298 -2.084
H 1.710 0.083 -0.061
H 1.099 2.015 1.203
H 0.185 -1.670 -0.166
H -0.968 -1.399 1.795
H -1.558 -0.828 -1.557
H -1.524 0.749 -0.776
H 0.435 1.242 -1.900
H -0.260 0.296 -3.019

16
transition state, 54 kcal/mol above the reactant
C 1.322 0.316 0.593
O 0.929 1.620 0.307
C -0.409 -1.066 0.039
O -0.983 -1.474 1.090
C -1.110 -0.070 -0.850
C 1.145 -0.157 1.860
N 0.646 -0.767 2.758
N -0.290 0.275 -2.002
H 2.105 -0.108 -0.021
H 1.692 2.198 0.368
H 0.324 -1.707 -0.460
H -0.265 -1.261 2.155
H -2.011 -0.582 -1.194
H -1.433 0.779 -0.245
H 0.245 1.107 -1.799
H -0.868 0.475 -2.804

16
product, +39 kcal/mol relative to the reactant
C 1.889 0.593 0.657
O 1.469 1.685 -0.102
C -0.731 -1.549 -0.212
O -0.941 -1.969 0.904
C -1.377 -0.309 -0.777
C 1.173 0.181 1.682
N 0.556 -0.173 2.678
N -0.600 0.213 -1.887
H 2.771 0.056 0.343
H 2.033 2.434 0.104
H -0.056 -2.077 -0.907
H -0.190 -0.843 2.471
H -2.355 -0.630 -1.144
H -1.557 0.389 0.045
H 0.134 0.824 -1.551
H -1.180 0.754 -2.510

Changing bonds at start, saddle and product (Å; atoms numbered as listed): C1-C3 1.53, 2.28, 3.49; O4-H12 0.96, 1.30, 2.07; N7-H12 2.91, 1.20, 1.02